Isomers, calculated energies in kcal/mol (gas phase, no zero-point energy; best shapes found; ±0.4 kcal/mol)

C#CN(C)N=C  0.0
C[N+]1=NCC=[C-]1  4.0
[CH]NN(C)C#C  43.3